Easiest reactions found, calculated (electronic energies, gas phase; products apart)

Start: C/C(=C\SCP)N(C)N
* C=P.CC(C=S)N(C)N, activation energy 41.7 ± 0.6 kcal/mol; energy change 28.5 ± 0.6 kcal/mol
* CN(N)C1(C)CSCP1, activation energy 46.2 ± 0.7 kcal/mol; energy change -15.4 ± 0.6 kcal/mol
* C/C(=C\S)N(C)N.C=P, activation energy 57.9 ± 0.6 kcal/mol; energy change 24.6 ± 0.6 kcal/mol
* C=C(C=S)N(C)N.CP, activation energy 60.3 ± 2.1 kcal/mol; energy change 20.5 ± 0.7 kcal/mol
* [CH2-][NH+](N)/C(C)=C/SCP, activation energy 86.3 ± 0.6 kcal/mol; energy change 63.6 ± 0.6 kcal/mol

---

Start: [BH3-]/[NH+]=C/F
* BNCF, activation energy 24.0 ± 0.3 kcal/mol; energy change -32.5 ± 0.3 kcal/mol
* BN=CF.[H][H], activation energy 42.3 ± 0.3 kcal/mol; energy change 17.8 ± 0.3 kcal/mol
* B/N=C\F.[H][H], activation energy 42.3 ± 0.3 kcal/mol; energy change 20.5 ± 0.3 kcal/mol
* F.[BH3-][N+]#C, activation energy 69.2 ± 0.3 kcal/mol; energy change 13.4 ± 0.3 kcal/mol
* B.F.[C-]#[NH+], activation energy 79.5 ± 0.3 kcal/mol; energy change 47.9 ± 0.3 kcal/mol